Addition, calculated barrier and reaction energy (electronic energies, gas phase; relative to the pair in contact; closed-shell steps only; from a machine-learned potential)

barrier, reaction energy in kJ/mol
CSC(C)=O.C[S-] → CSC(C)([O-])SC: 3 ± 2, -15 ± 2
C=C[O-].CSC(=O)Cc1ccc(N)cc1 → C=COC([O-])(Cc1ccc(N)cc1)SC: 4 ± 4, -13 ± 4
CSC(=O)COC(F)(F)F.C[S-] → CSC([O-])(COC(F)(F)F)SC: 5 ± 4, -32 ± 4
CC#[O+].CSC(=O)CC#N → C/[S+]=C(/CC#N)OC(C)=O: 13 ± 3, 10 ± 3
C=C[O-].CSC(=O)CC1CO1 → C=CO[C@]([O-])(C[C@@H]1CO1)SC: 19 ± 3, -5 ± 3
CC#CCC(=O)SC.[CH2-]C#N → CC#CCC([O-])(CC#N)SC: 24 ± 3, -93 ± 3
CSC(=O)COc1ccccc1.[CH2-]C#N → CSC([O-])(CC#N)COc1ccccc1: 24 ± 4, -85 ± 4
C=C(C)CC(=O)SC.[C-]#N → C=C(C)CC([O-])(C#N)SC: 33 ± 3, -16 ± 3
C=[N+]([O-])[O-].COC(=O)/C=C/C(N)=O → COC(=O)C(/C=C(/N)[O-])C[N+](=O)[O-]: 64 ± 4, 7 ± 4
CSC(=O)COC(C)=O.[C-]#N → CSC(=O)COC(C)([O-])C#N: 70 ± 3, 14 ± 3
C#CCCC(=O)SC.[C-]#N → CSC(=O)CC/[C-]=C\C#N: 91 ± 3, -3 ± 3
CSC(=O)Cc1ccccc1.[C-]#N → CSC(=O)CC1(C#N)C=C[CH-]C=C1: 142 ± 4, 108 ± 4
CSC(=O)Cc1ccccc1.[C-]#N → CSC(=O)C[C-]1C=CC(C#N)C=C1: 150 ± 4, 105 ± 4
CC#[O+].CSC(=O)CF → CC(=O)[S+](C)/C(O)=C\F: 288 ± 3, 44 ± 3